Computed activation energies (gas phase, no zero-point energy; relative to separate molecules; closed-shell steps only; ±3 kJ/mol)

CC(C)(O)CF.CC(C)=C=CS

| product | barrier (kJ/mol) | kind |
|---|---|---|
| CC(C)/C(=C\S)OC(C)(C)CF | 246 | addition |

C=C1CC=C(C#CCl)C1=C=S

| product | barrier (kJ/mol) | kind |
|---|---|---|
| C=C1C=CC(C#CCl)=C1C=S | 325 | [1,5] hydrogen shift |

O=C/C=C/F.Oc1cnoc1

| product | barrier (kJ/mol) | kind |
|---|---|---|
| O=C1C=NO[C@H]1[C@H](O)/C=C/F | 68 | addition |
| O/C=C\C(F)Oc1cnoc1 | 79 | addition |
| OC(/C=C/F)Oc1cnoc1 | 139 | addition |
| O=CCC(F)Oc1cnoc1 | 198 | addition |